Calculated barriers (gas phase, electronic energies; closed-shell steps only)

# CC(N)C1CN(C)C1
- C=NC[C@H](C)[C@H](C)N: barrier 261 ± 9 kJ/mol
- C=CC(C)N.C=NC: barrier 261 ± 9 kJ/mol  (retro-[2+2] cycloaddition)
- CC=C1CN(C)C1.N: barrier 321 ± 2 kJ/mol  (loss of ammonia)
- C.CN1CC(C=N)C1: barrier 351 ± 9 kJ/mol  (loss of methane)
- CC=N.CN1CCC1: barrier 432 ± 2 kJ/mol
- C[C@H]1CN(C)C[C@@H]1N: barrier 432 ± 2 kJ/mol

# CCCC1=C(C)NSN1
- CCC/C(=[NH+]/[S-])C(C)=N: barrier 109 ± 3 kJ/mol  (ring opening)
- CCCC(N=S)C(C)=N: barrier 280 ± 3 kJ/mol
- CCCC(=N)C(C)N=S: barrier 281 ± 3 kJ/mol
- C=C(N)/C(CCC)=[NH+]\[S-]: barrier 338 ± 3 kJ/mol

# CC/C(=C\SN)C(C)C
- C/C=C(\C=S)C(C)C.N: barrier 267 ± 9 kJ/mol  (loss of ammonia)

# C=C([C@H](C)O)[C@@](C)(F)CCl
- C=C(/C(C)=C/Cl)C(C)O.F: barrier 241 ± 3 kJ/mol  (loss of hydrogen fluoride)
- C=C(CCl)C(=C)C(C)O.F: barrier 250 ± 3 kJ/mol  (loss of hydrogen fluoride)
- C=CC(=C)C(C)(F)CCl.O: barrier 287 ± 3 kJ/mol  (loss of water)
- C[C@@H]1O[C@]1(C)[C@@](C)(F)CCl: barrier 293 ± 3 kJ/mol
- C/C=C(\CO)C(C)(F)CCl: barrier 294 ± 3 kJ/mol  ([1,3] shift of a group)
- C=CC(C)(F)CCl.CC=O: barrier 371 ± 3 kJ/mol  (loss of acetaldehyde)

# C[C@H](N)C[C@H](N)C(=N)N=O
- CC(N)CC=N.N=C=NO: barrier 152 ± 3 kJ/mol
- C/C=C/C(N)C(=N)N=O.N: barrier 291 ± 9 kJ/mol  (loss of ammonia)
- CC(N)C(=N)N=O.CC=N: barrier 440 ± 9 kJ/mol

# CC[C@H]1O[C@@H]2NC[C@H]12
- C1=CNC1.CCC=O: barrier 176 ± 3 kJ/mol  (retro-[2+2] cycloaddition)
- CC[C@H]1O[C@H]2[C@@H]1N2C: barrier 456 ± 9 kJ/mol